Loss of water, calculated (gas phase, no zero-point energy; products apart, ions in contact; closed-shell steps only)

(reaction energy, barrier; kJ/mol)
OOC1CCCCC1>>O.O=CC1CCCC1  -203 ± 1  208 ± 9
COC(C)C(N)(O)O>>COC(C)C(=N)O.O  33 ± 2  212 ± 2
CC(O)(CN)N/N=C/S>>C/C(CN)=N\N=C\S.O  31 ± 3  220 ± 3
C/[S+]=C/CO>>C=C=[S+]C.O  69 ± 1  227 ± 2
CC1(NCO)CO1>>C=NC1(C)CO1.O  61 ± 2  256 ± 2
C=C(F)CC(C)O>>C=C(F)/C=C/C.O  44 ± 2  287 ± 2
CCC1=C(O)CNC(O)=C1C>>CCC1=C(O)CN=C=C1C.O  234 ± 3  289 ± 3
OC1(CF)C=CCC1>>F/C=C1\C=CCC1.O  51 ± 2  291 ± 2
C/C(S)=C(/CCO)C(C)O>>C=C/C(=C(/C)S)C(C)O.O  54 ± 3  300 ± 3
C=N/C(=C/F)CC(C)(C)O>>C=N/C(=C/F)CC(=C)C.O  69 ± 3  303 ± 3
CC(O)(O)C(C)(F)C(=O)F>>C=C(O)C(C)(F)C(=O)F.O  94 ± 3  303 ± 3
C=C=NC(C)C(O)O>>C=C=N/C(C)=C/O.O  74 ± 2  323 ± 2
C=C(O)C(N)C#N>>C=C=C(N)C#N.O  122 ± 2  330 ± 2
C=CSC(C=C)CC(=O)O>>C=CSC(C=C)C=C=O.O  160 ± 3  335 ± 3
O=C(O)CCC(=O)Oc1ccccc1>>O.O=C=CCC(=O)Oc1ccccc1  166 ± 2  336 ± 2